Isomers, calculated energies in kJ/mol (electronic energies, gas phase; best shapes found; from a machine-learned potential, ±2 kJ/mol)

C/C=C\CC(=O)F < C[C@@H]1C(=O)C[C@H]1F < CC(=C=O)C(C)F < C=CC(F)CC=O < CC1=C(O)CC1F < C[C@@H]1C(O)=C[C@H]1F
0, 62, 63, 85, 106, 114

CC(=O)NCC=N < CC1NCC(=N)O1 < CC1NCC=NO1 < C/C=N/C/C=N\O < C=CNC/C=N\O < C/C=N/CCN=O < CC1NC[C]NO1
0, 28, 193, 224, 251, 287, 332

CN1C[C@@H](Cl)[C@H](C(=O)Cl)C1 < CN1C/C(=C(\O)Cl)C(Cl)C1 < C=NC[C@@H](Cl)C(=C)[C@@H](O)Cl < C[NH+]1C/C(=C(\[O-])Cl)C(Cl)C1
0, 73, 100, 126

NCC(=O)NN < N=C(CN)ON < NOC1(N)CN1
0, 124, 221

C/N=C(\CCC(C)=O)N(C)C < C=N[C@@]1(N(C)C)CC[C@H](C)O1 < C/N=C(\C/C=C(/C)O)N(C)C
0, 30, 33

C/N=C/CNC=O < C=NC1CNCO1 < C=NCC(O)N=C < C=NCO/C=N\C
0, 67, 95, 108